Easiest reactions found, calculated (electronic energies, gas phase; products apart; closed-shell steps only; from a machine-learned potential)

# CC1(C(=N)C=O)CN1
- C=[NH+][C-](C)C(=N)C=O: activation energy 42.5 ± 0.6 kcal/mol; reaction energy +4.0 ± 0.6 kcal/mol
- C/C(C=N)=C(/N)C=O: activation energy 66.1 ± 2.1 kcal/mol; reaction energy -23.6 ± 0.6 kcal/mol
- CC1(C#N)CN1.[C-]#[O+].[H][H]: activation energy 67.5 ± 0.6 kcal/mol; reaction energy +18.8 ± 0.6 kcal/mol
- C[C@@]12CN1[C@H](O)C2=N: activation energy 80.4 ± 0.6 kcal/mol; reaction energy +12.0 ± 0.6 kcal/mol

# CN1C=C(Br)CCS1
- C/N=C/C(Br)CC=S: activation energy 62.2 ± 0.6 kcal/mol; reaction energy +4.3 ± 0.6 kcal/mol
- CN/C=C(/Br)CC=S: activation energy 67.7 ± 0.6 kcal/mol; reaction energy +8.3 ± 0.6 kcal/mol
- Br.CN1C=C=CCS1: activation energy 77.6 ± 0.6 kcal/mol; reaction energy +54.6 ± 0.6 kcal/mol

# NCOC(=O)C(F)/N=C(/Cl)Br
- C=N.O=C(O)C(F)/N=C(/Cl)Br: activation energy 24.7 ± 0.8 kcal/mol; reaction energy +22.3 ± 0.8 kcal/mol
- C=O.NC(=O)C(F)/N=C(/Cl)Br: activation energy 50.8 ± 0.8 kcal/mol; reaction energy +14.6 ± 0.8 kcal/mol
- O=C1OCN[C@@](Cl)(Br)N[C@@H]1F: activation energy 62.0 ± 0.8 kcal/mol; reaction energy -2.9 ± 0.8 kcal/mol

# CC1(F)C=NC(O)=CO1
- C/C(F)=C/N=C(/O)C=O: activation energy 31.2 ± 0.6 kcal/mol; reaction energy +5.2 ± 0.7 kcal/mol
- CC1(F)C=[NH+]C([O-])=CO1: activation energy 47.1 ± 0.7 kcal/mol; reaction energy +24.4 ± 2.1 kcal/mol
- CC1=CN=C(O)C(F)O1: activation energy 48.7 ± 0.7 kcal/mol; reaction energy -10.1 ± 0.6 kcal/mol
- C=C1C=NC(O)=CO1.F: activation energy 51.1 ± 0.7 kcal/mol; reaction energy +16.4 ± 0.6 kcal/mol
- CC1(F)C=NC(=O)CO1: activation energy 61.2 ± 0.6 kcal/mol; reaction energy -6.7 ± 0.6 kcal/mol
- OC1=N[C@@H]2C[C@]2(F)OC1: activation energy 63.3 ± 0.6 kcal/mol; reaction energy +9.6 ± 0.6 kcal/mol
- CC1OC(F)=CN=C1O: activation energy 68.2 ± 0.7 kcal/mol; reaction energy -3.7 ± 0.6 kcal/mol

# C=C(C)N(C)CCC(C)CS
- C=CC(C)CS.CN=C(C)C: activation energy 55.9 ± 0.8 kcal/mol; reaction energy +14.5 ± 0.8 kcal/mol
- C=C([CH2-])[NH+](C)CCC(C)CS: activation energy 75.9 ± 0.8 kcal/mol; reaction energy +56.6 ± 0.8 kcal/mol
- C[C@@H](CS)[C@H]1C[C@H](C)N(C)C1: activation energy 114.6 ± 0.9 kcal/mol; reaction energy -13.4 ± 0.8 kcal/mol
- C.C#CN(C)CCC(C)CS: activation energy 125.1 ± 0.8 kcal/mol; reaction energy +40.3 ± 0.8 kcal/mol

# C=CCC=C=C=O
- C#CC(=O)CC=C: activation energy 29.1 ± 0.4 kcal/mol; reaction energy -1.0 ± 0.3 kcal/mol
- C#C.C=CC=C=O: activation energy 61.5 ± 0.3 kcal/mol; reaction energy +22.9 ± 0.3 kcal/mol
- C1#C[C@@H]2C[C@@H]2CO1: activation energy 61.5 ± 0.3 kcal/mol; reaction energy +56.5 ± 0.3 kcal/mol
- C=CC1C=C1C=O: activation energy 65.5 ± 2.0 kcal/mol; reaction energy +18.3 ± 0.3 kcal/mol
- O=C1C=CCC=C1: activation energy 70.4 ± 0.3 kcal/mol; reaction energy -48.0 ± 0.3 kcal/mol